Isomers, calculated energies in kJ/mol (gas phase, electronic energies; best shapes found; from a machine-learned potential, ±3 kJ/mol)

C=C(BC)/C(C)=C/C  0
C=C1B(C)[C@@H](C)[C@@H]1C  6
C/B=C(C)\C(C)=C\C  67
C=C1[C@@H](C)[C@]1(C)BC  71

CC1=NCCN1CN  0
C=C1NCCN1CN  44
C/C=N\C(C)=N\CN  64
C/C(=N\CN)N1CC1  136
C=C1[N-]CC[NH+]1CN  206

C=C1C(=O)NCN=C1O  0
C=CC(=O)NCN=C=O  31
CC12C(=O)NCN1C2=O  108
CC12C(=O)N1CN=C2O  145

CC1=COC(N)C1(C)C  0
CC(C=O)C(C)(C)C=N  29
C[C@@H](C=O)[C@]1(C)C[C@@H]1N  67

CCOB(C)C(Br)=C=C(C)S  0
CB(CCO)/C(Br)=C/C(C)=S  92
CB(CCO)C(Br)=C=C(C)S  138
C[B-]1=C(Br)/C(=C(/C)S)[OH+]CC1  263

CC1=CC(CN)=NCC1C  0
CC1=C(C)CNC(CN)=C1  9
C=C1C=C(CN)NCC1C  11
CC1=C/C(=C\N)NCC1C  17
C[C@@H]1C=C(CN)N=C[C@@H]1C  22
CC1=C[C@@]2(CN2)NC[C@@H]1C  78